Computed reactions and barriers (gas phase, electronic energies; machine-learned potential)

C#CC(C)(S)C(/C(O)=[CH:2]/N)=[CH2:1]>>C#C[C@@](C)(S)C1=C(O)[C@@H:2](N)[CH2:1]1
formed C1–C2
Ea = 33.8 ± 0.8 kcal/mol; reaction energy 5.8 ± 0.8 kcal/mol

C=C(/C([OH:3])=[CH:4]/N)C(C)(S)[C:2]#[CH:1]>>C=C1C(=[O:3])[C@H:4](N)[C:2](=[CH2:1])[C@]1(C)S
broken O3–H5; formed C1–H5, C2–C4
Ea = 51.2 ± 0.8 kcal/mol; reaction energy -39.9 ± 0.8 kcal/mol

C=C(/C(O)=C/N)C(C)([C:2]#[CH:1])[SH:3]>>C=C(/C(O)=C/N)C1(C)[C:2](=[CH2:1])[S:3]1
broken S3–H4; formed C1–H4, C2–S3
Ea = 59.3 ± 0.8 kcal/mol; reaction energy -15.1 ± 0.8 kcal/mol

C#CC(C)([SH:1])[C:2](/C(O)=C/N)=[CH2:3]>>C#C[C@@]1(C)[S:1][CH2:3][C@@H:2]1/C(O)=C/N
broken S1–H4; formed S1–C3, C2–H4
Ea = 63.9 ± 2.1 kcal/mol; reaction energy -5.0 ± 0.8 kcal/mol